Calculated relative energies of isomers, kJ/mol (gas phase, no zero-point energy; best shapes found; machine-learned potential, ±3 kJ/mol)

| isomer | energy |
|---|---|
| CC1CC(=S)C(C)(C)C1 | 0 |
| CC1C=C(S)C(C)(C)C1 | 15 |
| C=CCC(C)(C)C(C)=S | 91 |
| CC(C)=CC(C)CC=S | 92 |
| C=C(C)CC(C)(C)C=S | 97 |
| C=C(C)CC(C)CC=S | 99 |

| isomer | energy |
|---|---|
| CCC1(C=O)CCCN1 | 0 |
| CCC1=COCCCN1 | 61 |
| C=CCN/C(=C\O)CC | 98 |
| C=CCOCC(=N)CC | 106 |
| C=CCO/C=C(\N)CC | 112 |
| C=N/C(=C\OCC)CC | 123 |